Isomers by computed energy, kJ/mol (gas phase, no zero-point energy; best shapes found; from a machine-learned potential, ±2 kJ/mol)

isomer,energy
O=C1C(=O)[C@@H](Cl)CO[C@H]1O,0
O=CC(Cl)C(=O)/C(O)=C/O,1
O=CC(Cl)C(=O)/C(O)=C\O,7
C=C(Cl)C(=O)C(=O)C(O)O,15
O=CC(=O)C(=O)C(Cl)CO,34
O=C1[C@H]2OC[C@H](Cl)[C@]1(O)O2,55

isomer,energy
O=NC(F)/C=C\CO,0
C=CC(CF)ON=O,15
O=NOC/C=C\CF,28
O=N[C@@H](CF)[C@H]1CO1,53

isomer,energy
COC1=CC=NC1,0
COC1C=CC=N1,28
COC1C=CN=C1,57

isomer,energy
CN1CCC(ON)=N1,0
C=CC(NN=C)ON,97
C=CC(/N=N/C)ON,100
C=NN1[C@@H](C)[C@@H]1ON,141